Computed reactions and their energies (gas phase, electronic energies; reactants and products apart; machine-learned potential, ±0.6 kcal/mol)

reaction, reaction energy (kcal/mol)
CO.O=C(F)CC1CC1 -> COC(O)(F)CC1CC1 | -8.1
CO.O=C(F)CC1CC1 -> CO.O/C(F)=C\C1CC1 | 22.6
CO.O=C(F)CC1CC1 -> CC1CC1.COC(=O)F | -4.9
CO.O=C(F)CC1CC1 -> CC1(CC(=O)F)CC1.O | -16.4
CO.COc1ccc(CC(=O)F)cc1 -> COC(=O)Cc1ccc(OC)cc1.F | -10.4
CO.N#Cc1ccc(CC(=O)F)cc1 -> COC(=O)Cc1ccc(C#N)cc1.F | -11.1
CO.COCCC(=O)F -> COCCC(=O)OC.F | -10.2
CO.COCCC(=O)F -> COCCC(O)(F)OC | -8.1
CO.COCCC(=O)F -> CCOC.COC(=O)F | -5.5
CO.N#CCCC(=O)F -> COC(=O)CCC#N.F | -11.5
CO.N#CCCC(=O)F -> COC1=NC(O)(F)CC1 | -15.7
CN=[N+]=[N-].COC(=O)CC(=O)F -> COC1(CC(=O)F)ON=NN1C | 14.0